[R]C(Br)CO (loss of formaldehyde): calculated barriers against R (electronic energies, gas phase; products apart; closed-shell steps only; lowest routes found; machine-learned potential, ±0.5 kcal/mol)

R = ethynyl: C#CC(Br)CO → C#CCBr.C=O

| R | barrier (kcal/mol) | reaction energy (kcal/mol) |
|---|---|---|
| tert-butyl | 95 | 20 |
| cyanomethyl | 99 | 22 |
| ethynyl | 97 | 22 |
| trifluoromethyl | 98 | 20 |
| 4-aminophenyl | 96 | 21 |
| propynyl | 96 | 22 |
| aminomethyl | 100 | 21 |
| difluoromethyl | 99 | 21 |
| 4-pyridyl | 96 | 21 |
| phenoxy | 100 | 23 |
| benzyl | 97 | 22 |
| fluoromethyl | 99 | 22 |
| acetoxy | 100 | 23 |
| cyclobutyl | 98 | 22 |
| 4-chlorophenyl | 96 | 21 |
| silyl | 94 | 20 |
| 4-cyanophenyl | 95 | 21 |
| 2-oxopropyl | 86 | 21 |
| carboxymethyl | 101 | 22 |
| dimethylphosphino | 94 | 20 |
| trifluoromethoxy | 100 | 23 |
| propargyl | 99 | 22 |
| chloromethyl | 98 | 21 |
| 2-hydroxyethyl | 99 | 22 |
| hydroxymethyl | 99 | 21 |
| 4-methoxyphenyl | 97 | 22 |
| methoxymethyl | 99 | 22 |
| methylthio | 102 | 21 |
| isopropyl | 96 | 21 |
| ethyl | 97 | 22 |
| dihydroxyboryl | 101 | 22 |
| cyclopropyl | 98 | 22 |
| 2-thienyl | 97 | 22 |
| methyl | 98 | 22 |
| isopropenyl | 97 | 21 |
| formyl | 96 | 23 |
| chloro | 100 | 23 |
| 4-methylphenyl | 96 | 21 |
| acetyl | 96 | 23 |
| 2-furyl | 96 | 21 |
| methoxycarbonyl | 97 | 23 |